Ring closure (ring of 6): 6 computed examples (gas phase, electronic energies; closed-shell steps only; machine-learned potential)

(barrier, reaction energy; kJ/mol)
C=C/N=C/C(C)=C=CC=S>>CC1=CN=CC/C1=C/C=S  219 ± 9  -135 ± 3
C#C/C(O)=C(/CF)C(C)=C=C>>C=C1C=C=C(O)C(CF)=C1C  92 ± 3  -64 ± 3
C=C/N=C(/CO)C(=C)CNO>>OCC1=C(CNO)CCC=N1  231 ± 9  -85 ± 3
C[C@H](N)[C@@H]1C=C=CCC1>>C[C@@H]1[NH2+][C@H]2[C-]=C[C@@H]1CC2  112 ± 3  100 ± 3
C#C/N=C(C=S)/C=C\C>>C/C=C\C1=CSC=C=N1  92 ± 9  -31 ± 3
C/C(C#CF)=C/C#N>>CC1=C=C(F)N=C=C1  132 ± 2  81 ± 9